Calculated relative energies of isomers, eV (electronic energies, gas phase; best shapes found; machine-learned potential)

isomer,energy
N=C1C[C@H]2C[C@@H]1CO2,0.00
C[C@]12NC[C@H]1C=CO2,0.69 ± 0.03
C=C1NCC1CC=O,0.98 ± 0.02
C1CC2CN=C2CO1,1.15 ± 0.02
O[C@H]1CC2=NC[C@H]2C1,1.16 ± 0.02
C=C1[C@H]2C[C@H](O)N1C2,1.43 ± 0.02
C=COCC1=CCN1,2.06 ± 0.02

isomer,energy
C/P=C1\NC(=O)OOS1,0.00
C/P=C1/NC(=O)OOS1,0.02 ± 0.03
CP/C(=N/C(=O)[O-])[S+]=O,0.26 ± 0.09
CPC1=NC(=O)OOS1,0.30 ± 0.03

isomer,energy
C/C=C/CB(C)C,0.00
CB(C)[C@H]1C[C@@H]1C,0.09 ± 0.02
C=CC(C)B(C)C,0.11 ± 0.02

isomer,energy
Cc1c(CCl)[nH]sc1=O,0.00
CC1=C(O)SC(Cl)C1=N,0.42 ± 0.03
CC1=C(O)SN/C1=C\Cl,1.10 ± 0.03
CC(=C=O)/C(=C/Cl)NS,1.66 ± 0.03

isomer,energy
COC(=O)CCOCN,0.00
COC1(N)CCOCO1,0.30 ± 0.03
COC(=N)CCOCO,0.55 ± 0.03
CCOCOC(=N)OC,0.72 ± 0.03
C=CC(N)(OC)OCO,1.04 ± 0.03

isomer,energy
C/C=C/C1(C)C=CCC1,0.00
CC[C@H]1[C@H]2C=CC[C@@]12C,0.22 ± 0.02
C=C[C@H]1[C@@H]2CCC[C@]12C,0.24 ± 0.02

isomer,energy
C[C@H]1C(=N)CO[C@H]1C,0.00
CC1=C(N)COC1C,0.02 ± 0.02
C=COC/C(N)=C/C,0.84 ± 0.02
C[C@H]1[C@@]2(N)CO[C@@]12C,1.47 ± 0.02

isomer,energy
C#CCC(=C=O)C(C)=O,0.00
CC#CC(=O)C1CC1=O,0.96 ± 0.02
CC1=C(C=O)C2(C=C2)O1,1.57 ± 0.02
CC(=C=C=O)OC1=CC1,2.19 ± 0.02

isomer,energy
CC/C(=N\C(=N)OC)C(C)Br,0.00
C=C(/N=C(\NC)OC)C(C)Br,0.30 ± 0.03
C/N=C(/N=C(\C)C(C)Br)OC,0.38 ± 0.03

isomer,energy
COC1NCC=C(C)N1,0.00
C/C=C1/CNC(OC)N1,0.15 ± 0.03
CC#CCNC(N)OC,1.37 ± 0.03